Lowest calculated barriers found (gas phase, no zero-point energy; reactants and products apart; machine-learned potential, ±0.04 eV)

reactant: CC12N=S1N2[SiH2]F.N=C=NCN
product: CC1(N=C=NCN)NSN1[SiH2]F
reaction energy: +0.07 eV
barrier: 1.61 eV

---

reactant: CC(C)C(F)OCCP
product: CC(C)=COCCP.F
reaction energy: +0.85 eV
barrier: 2.38 eV

reactant: CC(C)C(F)OCCP
product: C=C.CC(C)C(F)OP
reaction energy: +0.61 eV
barrier: 2.92 eV

reactant: CC(C)C(F)OCCP
product: C=CP.CC(C)C(O)F
reaction energy: +0.74 eV
barrier: 3.06 eV

reactant: CC(C)C(F)OCCP
product: C=P.COC(F)C(C)C
reaction energy: +1.17 eV
barrier: 3.67 eV

---

reactant: N=C1CC1(N)O.O=C1N=CCN1
product: N[C@@]1(O)C[C@]1(N)OC1=NCC=N1
reaction energy: -0.79 eV
barrier: 0.49 eV

reactant: N=C1CC1(N)O.O=C1N=CCN1
product: N=C1C[C@@]1(O)N[C@@H]1CNC(=O)N1
reaction energy: -0.98 eV
barrier: 1.59 eV

reactant: N=C1CC1(N)O.O=C1N=CCN1
product: N=C1C[C@@]1(N)O[C@H]1CNC(=O)N1
reaction energy: -1.01 eV
barrier: 1.69 eV

reactant: N=C1CC1(N)O.O=C1N=CCN1
product: N[C@@]1(O)C[C@@]12N[C@H]1CNC(=N1)O2
reaction energy: +1.81 eV
barrier: 1.89 eV